Loss of hydrogen bromide: 6 computed examples (electronic energies, gas phase; products apart; closed-shell steps only)

(barrier, reaction energy; kcal/mol)
O=C(Br)SC(O)CO → Br.O=C1OC(CO)S1: 42 ± 1, 10 ± 1
CN1C=C(O)CC1Br → Br.Cn1ccc(O)c1: 13 ± 1, 2 ± 1
CC1(Br)CNCO1 → Br.CC1=CNCO1: 31 ± 1, 24 ± 1
O=CN(Br)C1=CCC=C[SiH2]1 → Br.O=C=NC1=CCC=C[SiH2]1: 47 ± 2, -14 ± 1
CC1(Br)CNCO1 → Br.C=C1CNCO1: 28 ± 1, 24 ± 1
CC[C@@H](Br)[C@H](C)S → Br.C/C=C\C(C)S: 56 ± 1, 21 ± 1